Calculated relative energies of isomers, kcal/mol (gas phase, no zero-point energy; best shapes found)

CC(C)=C(C)C(N)CF < CC(C)[C@]1(C)N[C@@H]1CF < CC(C)[C@]1(C)N[C@H]1CF
0, 8 ± 1, 9 ± 1

---

B=CC1=C(C)C(=O)CC1 < BC1=C=C(C)C(=O)CC1 < BC(C#CC)CC=C=O < B=C1CCC2(O)C(C)=C12
0, 27 ± 1, 37 ± 1, 74 ± 1

---

CC(=N)[C@H](C)[C@](N)(F)[C@@H](C)Br ≈ C/C(N)=C(/C)[C@](N)(F)[C@@H](C)Br < C=C(N)[C@H](C)[C@](N)(F)[C@@H](C)Br < C=C(N)[C@H](C)[C@]([NH3+])(F)[C-](C)Br
0, 0, 2 ± 1, 62 ± 1

---

C/N=C\C(=N)C1(C)CO1 < CN1OC[C@]2(C)[C@@H]3[C@H]1N32 < CN1C=C2NC2(C)CO1 < CC1=[NH+][C-]=CN(C)OC1 < C/N=C\C1=[NH+]C1(C)C[O-] < CN1C=C2[NH2+]C2(C)[CH-]O1
0, 38 ± 1, 51 ± 1, 65 ± 1, 72 ± 2, 104 ± 1

---

CC#CC1C=C(C)C/C1=C/C < CC#C[C@]12C=C(C)C[C@H]1[C@@H]2C < C/C=C1/CC(C)=CC12C=C2C
0, 3 ± 1, 17 ± 1

---

BC1C=CC(Br)=N1 < BrC1=[N+]=C[BH-]=CC1 < BrC1=N[C@H]2B[C@H]2C1 < BrC1CC=BC=N1
0, 13 ± 1, 18 ± 1, 30 ± 1

---

C#CC1=NCC1=O < O=C1C#CC=NC1 < [O-]C1=C2C3=C[N+]32C1
0, 9 ± 1, 84 ± 1

---

CC1CCN=C1N < CC1CCNC1=N < C/C=N/C(N)=C/C < C=CN/C(N)=C/C < C/C=[NH+]\C([NH-])=C\C < C=C[N-]/C([NH3+])=C/C
0, 1 ± 1, 22 ± 1, 26 ± 1, 60 ± 1, 68 ± 1

---

C=C(C)C(=O)OCCC < C=C(C)C1(O)CCCO1 < C=C(C)C(=O)CCCO ≈ CC(C)=C(O)CCC=O < C=CCC(O)(O)C(=C)C < C=C(C)/C(O)=C\CCO
0, 9 ± 1, 11 ± 1, 11 ± 1, 19 ± 1, 26 ± 1

---

CC1=NCC(Br)(CN=C=O)S1 < CC(=S)NC/C(Br)=C\N=C=O < C=C1N[C@H]2C(O)=NC[C@@]2(Br)S1 ≈ C=C1NCC(Br)(CN=C=O)S1 < O=C1CC2=NCC(Br)(CN1)S2 < O=C1C[C@H]2NC[C@](Br)(C=N1)S2
0, 12 ± 1, 13 ± 1, 13 ± 1, 18 ± 1, 84 ± 1